Computed activation energies (gas phase, no zero-point energy)

Start: [C-]#[N+]CC(C)=C=C=O
* C=[N+]=C=C([O-])C#CC, activation energy 42.1 ± 0.6 kcal/mol
* [C-]#[N+]/C=C(/C)C=C=O, activation energy 64.7 ± 0.6 kcal/mol

---

Start: CC(C)(O)C(F)=S
* CC(=O)C(C)(F)S, activation energy 41.6 ± 0.5 kcal/mol
* CC1(C)OC1=S.F, activation energy 50.6 ± 0.5 kcal/mol
* CC1(C)OC1(F)S, activation energy 52.6 ± 0.5 kcal/mol
* CC1(C)SC1(O)F, activation energy 57.0 ± 0.5 kcal/mol
* C=C(C)C(F)=S.O, activation energy 73.3 ± 0.5 kcal/mol

---

Start: CC#CB(CCC)C(C)=O
* CC#CC1(C)OB1CCC, activation energy 53.1 ± 0.7 kcal/mol
* C=C=C1B(CCC)C1(C)O, activation energy 56.4 ± 0.7 kcal/mol
* CC#C[BH-](CC#[O+])CCC, activation energy 58.8 ± 0.7 kcal/mol
* C=C(O)B(C#CC)CCC, activation energy 63.9 ± 0.7 kcal/mol
* CC(=O)/B=C1\CCCC1C, activation energy 84.0 ± 0.7 kcal/mol
* CC(=O)B1C=C(C)C(C)C1, activation energy 86.4 ± 2.1 kcal/mol